Calculated relative energies of isomers, kJ/mol (gas phase, electronic energies; best shapes found)

isomer,energy
C/C=N/N=C(/C)S,0
C=C(S)/N=N/CC,65 ± 2
C=C(S)N/N=C/C,68 ± 2
CCN1CC(S)=N1,105 ± 2

isomer,energy
FC1=C(F)CCC1,0
C=C(F)C1(F)CC1,83 ± 2
F[C@@]12CC[C@]1(F)C2,126 ± 2
FC[C@]12C[C@@]1(F)C2,192 ± 2

isomer,energy
CC1=CC[C@@H](C)[C@@H]1C#N,0
CC1=CC(C)(C#N)CC1,1 ± 3
C=C1CC[C@@H](C)[C@H]1C#N,17 ± 3
C=C(C)C(C#N)C(=C)C,79 ± 3
C=C(C)C1(C(=C)C)C=N1,251 ± 3

isomer,energy
CCC1COCC1=C(C)C,0
C=C(CC)C(CO)=C(C)C,43 ± 2
CCC1(C)OCC1=C(C)C,51 ± 2
C=C(CC)[C@@]1(CO)C[C@@H]1C,72 ± 2

isomer,energy
N=C(Cl)C(=O)CC=O,0
O=C1CCON=C1Cl,132 ± 2
OC1=CCON=C1Cl,165 ± 2
C=CC(=O)/C(Cl)=N\O,176 ± 2
C=CC(=O)C(Cl)N=O,238 ± 2

isomer,energy
CC1(N(S)CO)CC=CC=N1,0
C=CC(/C=N/C(C)=N/S)CO,49 ± 3
C=C/C=C\N=C(\C)N(S)CO,67 ± 3

isomer,energy
NC1NNCS1,0
N/C=N/NCS,16 ± 2
N=CNNCS,24 ± 2
N=CSCNN,47 ± 2
C=NNC(N)S,48 ± 2

isomer,energy
COCC(C)(N)C(=O)S,0
COCC(C)(N)C(O)=S,5 ± 3
COC[C@@]1(N)C[C@]1(O)S,119 ± 3
COC[C@@]1(C)N[C@]1(O)S,124 ± 3
CO[CH-]C(C)([NH3+])C(=O)S,278 ± 3

isomer,energy
CC(C)N1CC[SiH](O)N1,0
CCN1N[SiH2]OCC1C,83 ± 3
C/C(CO)=N\CC[SiH2]N,86 ± 3
C/C(CO)=N/CC[SiH2]N,112 ± 3
CC(CO)N1CC[SiH2]N1,190 ± 3

isomer,energy
CC(=O)CC(O)CO,0
CCC(=O)C(O)CO,4 ± 1
C[C@@H]1O[C@@H]1[C@@H](O)CO,120 ± 1